Computed reactions and their energies (electronic energies, gas phase; reactants and products apart; closed-shell steps only; machine-learned potential, ±0.03 eV)

product, reaction energy (eV)

From CC1=CC(O)S1.N=C=C(Br)CN
C[C@H]1S[C@@H](O)[C@@H]1C(=N)/C(Br)=C/N	-2.17  (addition)

From F/C=C/CCS.O=NCC1=CPS1
O=NCC1=CP(C(CF)CCS)S1	-1.23  (addition)

From C=C(C)C(C)(O)C(=C)[SiH3]
C[C@]1(O)[C@]2(C)CC[C@]12[SiH3]	0.42
C=C([SiH3])C1(C)OC1(C)C	0.23
C#CC.C/C(O)=C(\C)[SiH3]	1.35
C=C([SiH3])C(C)=O.C=CC	0.40  (loss of propene)
C.C=C(C)C(=O)C(=C)[SiH3]	0.23  (loss of methane)

From PC(=S)C1=C(CBr)C1
C=C1C/C1=C(\P)SBr	-0.04  ([1,5] shift of a group)
P/C(S)=C1\C\C1=C/Br	-0.01  ([1,5] hydrogen shift)
P=C(S)C1=C(CBr)C1	-0.08  ([1,3] hydrogen shift)
Br.C=C1C=C1C(P)=S	1.09  (loss of hydrogen bromide)
BrCC1C/C1=C1/PS1	-0.97

From CC(C)=C1CCC(C)(ON)C1
CC1=CCC(=C(C)C)C1.NO	0.74
CC(C)[C@]12CC[C@](C)(C1)ON2	-0.39

From CC1OC=CS1.CNC#CCO
CN=C=C(CO)[C@H]1CS[C@@H](C)O1	-1.68  (addition)
CNC(=C=CO)[C@H]1CO[C@H](C)S1	-1.35  (addition)